Easiest reactions found, calculated (gas phase, no zero-point energy; products apart)

From CN(C)C1C=CCCC1

| product | barrier (kcal/mol) | reaction energy (kcal/mol) | kind |
|---|---|---|---|
| C1=CCCC=C1.CNC | 51 ± 1 | 17 ± 1 | loss of dimethylamine |
| C1=CCCCC1.C=NC | 53 ± 1 | 14 ± 1 |  |
| C=[N+]([CH2-])C1C=CCCC1.[H][H] | 70 ± 1 | 60 ± 1 | loss of hydrogen |
| CN1C[C@H]2CCCC[C@H]21 | 99 ± 1 | -1 ± 1 |  |

From N[C@H](F)[C@@]1(Br)OCOC=C1Cl

| product | barrier (kcal/mol) | reaction energy (kcal/mol) | kind |
|---|---|---|---|
| C=O.NC(F)/C(Br)=C(/Cl)C=O | 45 ± 1 | 25 ± 1 | retro-[4+2] cycloaddition |
| NC(F)/C(OCBr)=C(\Cl)C=O | 51 ± 1 | 11 ± 1 |  |
| C=O.NC(F)/C(Br)=C(\Cl)C=O | 55 ± 1 | 24 ± 1 | retro-[4+2] cycloaddition |
| ClC1=C(Br)OCOC1.N=CF | 64 ± 1 | 24 ± 1 |  |
| N[C@H](F)[C@@]1(Br)OC[C@@]1(Cl)C=O | 68 ± 1 | 8 ± 1 | [1,3] shift of a group |
| N[C@H](F)[C@@](Cl)(Br)C1=COCO1 | 95 ± 1 | 11 ± 1 |  |

From C=CC(=C)[C@H](C)[C@@H](C)O

| product | barrier (kcal/mol) | reaction energy (kcal/mol) | kind |
|---|---|---|---|
| C=C/C(C)=C/C.CC=O | 43 ± 1 | 12 ± 1 | loss of acetaldehyde |
| C[C@@H](O)[C@@H](C)C1=CCC1 | 44 ± 1 | 8 ± 1 | ring closure (ring of 4) |
| C=C[C@]1(C)C[C@@H](O)[C@H]1C | 66 ± 2 | 6 ± 1 |  |
| C=CC(=C)/C(C)=C/C.O | 71 ± 1 | 12 ± 1 | loss of water |
| C=CC(=C)C(C)C=C.O | 73 ± 1 | 16 ± 1 | loss of water |
| C/C=C1\CO[C@H](C)[C@H]1C | 75 ± 1 | -9 ± 1 |  |
| C/C=C1\CC[C@@H](O)[C@H]1C | 77 ± 2 | -15 ± 1 |  |